Calculated relative energies of isomers, kcal/mol (gas phase, no zero-point energy; best shapes found; from a machine-learned potential, ±0.5 kcal/mol)

CCC(C)N[SiH2]O < CCC(N)CO[SiH3] < CCC(CO)N[SiH3] < CC(CCO)N[SiH3]
0.0, 36.2, 46.2, 47.3